Calculated reactions, lowest barriers found (gas phase, electronic energies; reactants and products apart; from a machine-learned potential, ±0.6 kcal/mol)

reaction, barrier, reaction energy (kcal/mol)
C#CC(N)(O)O.C=CC(=C)CF>>NC(O)(O)C1=CCC(CF)=CC1  24.5  -64.3
C#CC(N)(O)O.C=CC(=C)CF>>C=C=C(CF)C/C=C/C(N)(O)O  41.1  -28.1
C#CC(N)(O)O.C=CC(=C)CF>>C#C[C@](N)(O)O[C@](C)(C=C)CF  50.8  -8.9
CCN(N)C(=O)OP>>CCN(N)C1(O)OP1  49.0  +35.5
CCN(N)C(=O)OP>>C=C.N/N=C(/O)OP  63.7  +43.0
CCN(N)C(=O)OP>>C=C.N/N=C(\O)OP  70.4  +37.3
CCN(N)C(=O)OP>>CCN1NC1(O)OP  76.0  +37.3
CCN(N)C(=O)OP>>C/C=N\C(=O)OP.N  77.1  -1.7
CCN(N)C(=O)OP>>C=C.NNC(=O)OP  86.9  +22.4